Calculated reaction path (gas phase, electronic energies; machine-learned potential, ±2 kJ/mol)

CO[C@]1(C)O[C@@H]1N → CC(=O)C=N.CO (loss of methanol)

Reactant (Å):
C 0.3 1.9 -0.8
O -0.3 1.0 0.2
C 0.2 -0.3 0.1
C 1.6 -0.4 0.7
O -0.1 -1.0 -1.0
C -0.9 -1.3 0.2
N -2.2 -1.0 0.4
H -0.2 2.8 -0.8
H 0.4 1.4 -1.8
H 1.3 2.1 -0.4
H 2.3 0.0 0.0
H 1.8 -1.5 0.7
H 1.6 0.0 1.7
H -0.6 -2.3 0.6
H -2.8 -1.6 -0.1
H -2.4 -0.0 0.1

Transition state (Å), 107 kJ/mol above it:
C -0.1 1.8 -1.0
O -0.3 1.0 0.2
C 0.4 -0.6 -0.1
C 1.6 -0.6 0.8
O 0.6 -0.8 -1.3
C -0.8 -1.4 0.3
N -1.9 -0.7 0.4
H -1.0 2.4 -1.1
H 0.1 1.2 -1.9
H 0.7 2.5 -0.8
H 2.4 0.1 0.4
H 2.0 -1.6 0.9
H 1.3 -0.2 1.8
H -0.8 -2.4 0.3
H -2.8 -1.1 0.5
H -1.5 0.4 0.3

Product (Å), at -23 kJ/mol:
C -0.8 2.4 0.1
O -0.4 1.7 1.2
C 0.9 -1.7 -0.7
C 1.7 -0.8 0.1
O 1.3 -2.3 -1.6
C -0.6 -1.7 -0.5
N -1.2 -1.0 0.3
H -1.9 2.4 -0.1
H -0.3 2.1 -0.8
H -0.5 3.5 0.2
H 2.7 -0.8 -0.2
H 1.6 -1.1 1.2
H 1.3 0.2 0.1
H -1.1 -2.5 -1.1
H -2.2 -1.2 0.4
H -0.6 0.8 1.1

Changing bonds at start, saddle and product (Å; atoms numbered as listed): O2–C3 1.38, 1.72, 4.12; O5–C6 1.47, 2.21, 2.33; N7–H16 1.01, 1.16, 2.01; O2–H16 2.31, 1.35, 0.97